Calculated relative energies of isomers, kJ/mol (gas phase, electronic energies; best shapes found; ±2 kJ/mol)

CC(C=O)SN=O  0
O=CC(S)CN=O  38
O=CC1CN(O)S1  53
O[C@H]1ON2C[C@@H]1S2  66